Calculated reaction energies (gas phase, no zero-point energy; reactants and products apart; machine-learned potential)

# C=C(Cl)C/C(=C\C)CCC
→ C=C[C@]1(CCC)C[C@@]1(C)Cl: ΔE = 31 ± 3 kJ/mol
→ CC/C=C1/C[C@H](Cl)C[C@@H]1C: ΔE = -70 ± 3 kJ/mol
→ CC/C=C1\C[C@H](Cl)C[C@@H]1C: ΔE = -73 ± 3 kJ/mol
→ C#CC/C(=C\C)CCC.Cl: ΔE = 135 ± 3 kJ/mol
→ CCC[C@H]1CC(Cl)=C[C@H]1C: ΔE = -66 ± 3 kJ/mol
→ C/C=C1/C[C@H](C)C[C@H](Cl)C1: ΔE = -100 ± 3 kJ/mol

# C=CC(C)ON.O=C=CBr
→ C[C@H](ON)[C@H]1C[C@H](Br)C1=O: ΔE = -148 ± 3 kJ/mol
→ C=CC(C)ONC(=O)CBr: ΔE = -183 ± 3 kJ/mol
→ C[C@H]1ONC[C@@H]1C(=O)CBr: ΔE = -196 ± 3 kJ/mol
→ C/C(=C/CC(Br)C=O)ON: ΔE = -148 ± 3 kJ/mol
→ CC(CCOC#CBr)ON: ΔE = 61 ± 3 kJ/mol
→ C=C([C@@H](Br)C=O)[C@H](C)ON: ΔE = -122 ± 3 kJ/mol
→ C[C@@H](C(Br)=C=O)[C@H](C)ON: ΔE = -122 ± 3 kJ/mol

# OC1(O)COC1P
→ OCC(O)(O)C=P: ΔE = -57 ± 2 kJ/mol
→ O.O=C1COC1P: ΔE = 36 ± 2 kJ/mol
→ COC(P)C(=O)O: ΔE = -91 ± 2 kJ/mol
→ O.OC1=C(P)OC1: ΔE = 99 ± 2 kJ/mol

# O=[N+]([O-])/C=C/S.P
→ S/C=C/N1O[PH3]O1: ΔE = -3 ± 2 kJ/mol
→ ON(/C=C/S)OP: ΔE = -32 ± 2 kJ/mol
→ O=N/C=C/S.O=[PH3]: ΔE = -94 ± 2 kJ/mol

# O=[N+]([O-])/C=C\CO
→ [O-]/[N+](O)=C/C=C/O: ΔE = 9 ± 2 kJ/mol
→ [O-]/[N+](O)=C/C1CO1: ΔE = 94 ± 2 kJ/mol
→ [O-][N+]1=CC(CO)O1: ΔE = 72 ± 2 kJ/mol
→ O=NO/C=C\CO: ΔE = -2 ± 2 kJ/mol
→ [O-][N+](O)=C=CCO: ΔE = 157 ± 2 kJ/mol
→ O=[N+]([O-])CC1CO1: ΔE = 39 ± 2 kJ/mol

# CC(S)(Cl)CN
→ CC(=S)CN.Cl: ΔE = 71 ± 2 kJ/mol
→ C/C(S)=C/N.Cl: ΔE = 52 ± 2 kJ/mol
→ C=C(S)CN.Cl: ΔE = 80 ± 2 kJ/mol
→ C/C(Cl)=C\N.S: ΔE = 79 ± 2 kJ/mol
→ CC(=S)Cl.CN: ΔE = 96 ± 2 kJ/mol
→ CC(N)(Cl)CS: ΔE = -31 ± 2 kJ/mol

# FB(F)F.O=[N+]([O-])/C=C/C(F)(F)F
→ [O-]/[N+](=C/C(F)C(F)(F)F)OB(F)F: ΔE = 50 ± 4 kJ/mol
→ F/C=C/C(F)(F)F.O=NOB(F)F: ΔE = 48 ± 4 kJ/mol

# CC#CC1=C(P)C1
→ CC#C[C@]12C[C@H]1P2: ΔE = -51 ± 2 kJ/mol
→ CC#CC(C)=C=P: ΔE = -88 ± 2 kJ/mol
→ C=C=C=C=C(C)P: ΔE = -39 ± 2 kJ/mol
→ CC=C=C1C=C1P: ΔE = 47 ± 2 kJ/mol